Calculated reactions, lowest barriers found (gas phase, no zero-point energy; reactants and products apart; ±2 kJ/mol)

C=COC.N/C=C/O
- CO[C@H](C)[C@@H](N)C=O: barrier 94 kJ/mol, ΔE -137 kJ/mol
- COCCC(N)C=O: barrier 128 kJ/mol, ΔE -125 kJ/mol
- COC(C)O/C=C/N: barrier 166 kJ/mol, ΔE -86 kJ/mol
- COCCC(O)C=N: barrier 176 kJ/mol, ΔE -118 kJ/mol
- COC(C)N/C=C/O: barrier 225 kJ/mol, ΔE -86 kJ/mol

* * *

C/C(O)=C(\CF)ON
- CC(=O)C(=O)CF.N: barrier 96 kJ/mol, ΔE -158 kJ/mol